Lowest calculated barriers found (electronic energies, gas phase; reactants and products apart; closed-shell steps only; from a machine-learned potential)

product, barrier, reaction energy (kcal/mol)

C#CC1(S)CO1.C[C@@H]1[C@@H](Cl)N1O
C=C(C[C@@H]1[C@@H](Cl)N1O)[C@]1(S)CO1	66 ± 2	-40 ± 1

---

C#CCCO.CC(=O)NN1NO1
C/C(=N/N1NO1)O/C=C/CCO	50 ± 1	-15 ± 1

---

C=C(C)/C(C#CCl)=C1/OC1N
C=C(C)/C(C#CCl)=C(/[O-])C=[NH2+]	9 ± 1	-9 ± 1
C=C(C)/C(C#CCl)=C(/O)C=N	57 ± 1	-24 ± 1

---

COC(=O)C(C)(N)OC
CO.COC(=O)C(C)=N	56 ± 1	14 ± 1
C=C(N)C(=O)OC.CO	59 ± 1	15 ± 1
CO[C@@]1(C)N[C@]1(O)OC	63 ± 1	35 ± 1
C=O.CO/C(O)=C(\C)N	64 ± 1	38 ± 1
C=O.COC(C)(N)C=O	81 ± 1	34 ± 1

---

N=CN/C(=C/S)ON
C#N.N=C(CS)ON	38 ± 1	0 ± 1
N=C/[NH+]=C(/CS)O[NH-]	45 ± 1	24 ± 1
NC1NO/C(=C\S)N1	48 ± 1	-8 ± 1
N=C/N=C(/CS)ON	55 ± 1	-5 ± 1

---

C=C(C)SC(C)C(C)=O
C=C1C[C@@](C)(O)[C@@H](C)S1	42 ± 1	-9 ± 1
C=CC(C)=O.CC(C)=S	42 ± 1	19 ± 1
C/C=C(\C)OCC(C)=S	44 ± 1	17 ± 1
C=C1CO[C@@H](C)[C@H](C)S1	58 ± 1	4 ± 1
C=C1OC[C@@H](C)S[C@@H]1C	59 ± 1	4 ± 1
C=C1CO[C@@H](C)[C@@H](C)S1	59 ± 1	4 ± 1
C=C(C)SC(C)C(=C)O	73 ± 1	12 ± 1
C#CC.CC(=O)C(C)S	84 ± 1	36 ± 1

---

CC(C)C=N.CCN(N)SS
CCN(NC(N)C(C)C)SS	49 ± 1	-16 ± 1

---

C=C=CSC.CC(F)C(=O)O
C=C(CSC)OC(=O)C(C)F	34 ± 1	-26 ± 1
C#C[C@@H](SC)C(O)(O)[C@@H](C)F	43 ± 1	0 ± 1
CS/C=C(/C)OC(=O)C(C)F	44 ± 1	-28 ± 1